[1,2] hydrogen shift: 12 computed examples (gas phase, electronic energies; closed-shell steps only)

reaction energy, barrier in eV
S=C1CNN[SiH2]N1 → [S-]C1=C[NH2+]N[SiH2]N1: 1.65 ± 0.02, 3.26 ± 0.02
O=CCC1C(=O)C=CC([O-])=C1C(F)F → O=C1C=CC([O-])=C(C(F)F)C1C[C]O: 2.11 ± 0.04, 3.75 ± 0.04
CC[C@@]1(ON)[C@@H]2CN21 → CCC1(ON)[C-]2C[NH+]21: 1.63 ± 0.02, 2.45 ± 0.02
COC1=CNN(C)CC1 → COC1=C[N-][NH+](C)CC1: 1.13 ± 0.03, 2.46 ± 0.03
C=C1NN=CC1(C)C(=O)F → C=C1NN[C]C1(C)C(=O)F: 1.68 ± 0.03, 3.29 ± 0.03
CC(C)NC#CN → CC(C)/N=C\[C]N: 0.43 ± 0.02, 3.00 ± 0.02
CN(C)CC1C=NO1 → CN(C)CC1[C]NO1: 1.68 ± 0.02, 3.27 ± 0.02
CCOC(C)(OO)C(C)=O → CCOC(C)([OH+][O-])C(C)=O: 1.76 ± 0.02, 2.16 ± 0.02
CC(C)NC#CN → CC(C)N[C]C=N: 0.23 ± 0.02, 3.06 ± 0.02
CNC#CN=C=C(C)C → C/N=C\C#[N+][C-]=C(C)C: 0.34 ± 0.03, 3.13 ± 0.03
NC(CO)S/C=C(\F)CF → N[C@@H](CO)S[C][C@H](F)CF: 1.75 ± 0.03, 2.63 ± 0.03
CC1=COC12CC2 → CC1[C]OC12CC2: 1.51 ± 0.01, 2.69 ± 0.01